Computed barriers and reaction energies (gas phase, no zero-point energy; reactants and products apart; machine-learned potential, ±0.8 kcal/mol)

N[C@@H]1OC[C@:1](CF)([OH:2])[O:3]C1=[O:4]>>NC(OC[C:1](CF)=[O:2])C(=[O:3])[OH:4]
broken C1–O3, O2–H5; formed O4–H5
activation energy 36.9 kcal/mol, energy change 5.7 kcal/mol

O=C1O[C@](O)(CF)C[O:3][C@H:2]1[NH2:1]>>O=C(OC(O)(CF)C[OH:3])[CH:2]=[NH:1]
broken N1–H4, C2–O3; formed O3–H4
activation energy 62.2 kcal/mol, energy change 8.6 kcal/mol

N[C@@H]1O[CH2:1][C@@:2](O)(CF)[O:3]C1=[O:4]>>NC(O/[CH:1]=[C:2](\O)CF)C(=[O:3])[OH:4]
broken C1–H5, C2–O3; formed O4–H5
activation energy 63.3 kcal/mol, energy change 8.0 kcal/mol

N[C@@H:1]1OC[C@@](O)(CF)OC1=[O:2]>>N[C:1]1=C([OH:2])OC(O)(CF)CO1
broken C1–H3; formed O2–H3
activation energy 79.1 kcal/mol, energy change 18.6 kcal/mol

N[C@H]1OC[C@:1]([OH:2])([CH2:3]F)OC1=O>>F[CH3:3].NC1OC[C:1](=[O:2])OC1=O
broken C1–C3, O2–H4; formed C3–H4
activation energy 94.8 kcal/mol, energy change 10.5 kcal/mol

* * *

C1NCP1[OH:1].OC1C[C:3](=[CH2:2])N1>>O[C@@H]1C[C@:3]([O:1]P2CNC2)([CH3:2])N1
broken O1–H4; formed O1–C3, H4–C2
activation energy 22.3 kcal/mol, energy change -18.0 kcal/mol